Lowest calculated barriers found (electronic energies, gas phase; reactants and products apart; closed-shell steps only; from a machine-learned potential)

reaction, barrier, reaction energy (kcal/mol)
CC1=C[C@H](C)CO[C@@H]1C -> C=C/C(C)=C\C(C)CO | 70.0 ± 0.4 | 12.2 ± 0.4
CC1=C[C@H](C)CO[C@@H]1C -> C=C(C)/C=C(/C)C(C)O | 77.6 ± 0.4 | 13.0 ± 0.4
CC1=C[C@H](C)CO[C@@H]1C -> C/C=C(/C)CC(C)C=O | 85.0 ± 0.4 | 4.0 ± 0.4
CC1=C[C@H](C)CO[C@@H]1C -> C=C(C)C(C)O/C=C\C | 110.2 ± 2.0 | 20.3 ± 0.4
CO[C@H](C)N1O[C@@]1(C)F -> CC(=O)F.COC(C)=N | 40.8 ± 0.7 | -54.9 ± 0.6
CO[C@H](C)N1O[C@@]1(C)F -> COC(C)N(C)C(=O)F | 46.2 ± 2.1 | -62.8 ± 0.6
CO[C@H](C)N1O[C@@]1(C)F -> CO[C@H](C)N1C[C@]1(O)F | 66.4 ± 2.1 | -20.1 ± 0.6
CO[C@H](C)N1O[C@@]1(C)F -> C=C(F)N(O)C(C)OC | 73.2 ± 0.6 | 3.7 ± 0.6
CC[SiH2]C(C)CO -> C=CC.CC[SiH2]O | 40.5 ± 0.5 | -12.7 ± 0.5
CC[SiH2]C(C)CO -> C=C(C)[SiH2]CC.O | 66.1 ± 0.5 | 9.0 ± 0.5
CC[SiH2]C(C)CO -> C=O.CC[SiH2]CC | 87.1 ± 0.5 | 17.9 ± 0.5
C=C=CN(F)C(=C)CF -> C=C1CC(CF)=NC1F | 28.3 ± 0.7 | -85.4 ± 0.6
C=C=CN(F)C(=C)CF -> C#CCC/C(CF)=N/F | 28.6 ± 0.6 | -19.1 ± 0.6
C=C=CN(F)C(=C)CF -> C=C(F)/C=N\C(=C)CF | 28.9 ± 0.7 | -62.9 ± 0.6
C=C=CN(F)C(=C)CF -> C#CCC/C(CF)=N\F | 29.8 ± 0.6 | -19.6 ± 0.6
C=C=CN(F)C(=C)CF -> C=C1C=NC(F)(CF)C1 | 32.0 ± 0.7 | -90.5 ± 0.6
C=C=CN(F)C(=C)CF -> C=C(F)/C=N/C(=C)CF | 33.0 ± 2.1 | -66.9 ± 0.6
C=C=CN(F)C(=C)CF -> C#C/C=N/C(=C)CF.F | 38.6 ± 0.9 | -38.1 ± 0.6
C=C=CN(F)C(=C)CF -> C#C[C@H]1N(F)[C@]1(C)CF | 49.5 ± 0.6 | 1.0 ± 0.6
C=C=CN(F)C(=C)CF -> C=C=C=NC(=C)CF.F | 52.8 ± 2.2 | -32.1 ± 0.6
CC=C=C(Cl)SSC -> C/C=C\C(=S)Cl.C=S | 35.0 ± 0.6 | 13.7 ± 0.6
CC=C=C(Cl)SSC -> C/C=C/C(=S)Cl.C=S | 35.4 ± 0.6 | 10.0 ± 0.6
CC=C=C(Cl)SSC -> C=CC#CSSC.Cl | 49.2 ± 0.6 | 16.4 ± 0.6
CC=C=C(Cl)SSC -> CC#CC(=S)Cl.CS | 51.1 ± 0.6 | 21.9 ± 0.6
CC=C=C(Cl)SSC -> C=S.CC=C=C(S)Cl | 71.1 ± 0.6 | 33.6 ± 0.6
C=C1SC12CO2.O=Cc1cnc[nH]1 -> O=C[C@]12C=N[C@H](C[C@]13S[C@@]31CO1)N2 | 30.4 ± 0.9 | -6.8 ± 0.9
C=C1SC12CO2.O=Cc1cnc[nH]1 -> O=CC1=NC=N[C@H]1C[C@H]1S[C@]12CO2 | 55.2 ± 0.9 | -13.5 ± 0.9